Calculated start, saddle point and product (gas phase, no zero-point energy; from a machine-learned potential, ±1.8 kJ/mol)

CSCC(N)O → CSCC=O.N (loss of ammonia)

15
reactant, positions in Å
C 1.413 0.239 -0.178
O 2.086 1.470 -0.029
N 1.490 -0.169 -1.563
C -0.042 0.376 0.239
S -0.850 -1.241 0.270
C -2.465 -0.714 0.862
H 1.918 -0.443 0.512
H 1.876 1.974 -0.822
H 2.411 -0.523 -1.781
H 0.814 -0.894 -1.771
H -0.076 0.816 1.234
H -0.558 1.032 -0.465
H -2.927 -0.023 0.162
H -3.085 -1.602 0.948
H -2.375 -0.246 1.841

15
transition state, 169 kJ/mol above the reactant
C 1.428 0.454 -0.009
O 1.961 1.686 -0.148
N 1.525 0.047 -1.501
C -0.029 0.436 0.423
S -0.728 -1.227 0.297
C -2.408 -0.870 0.836
H 2.014 -0.268 0.577
H 1.890 1.173 -1.455
H 2.244 -0.639 -1.699
H 0.650 -0.222 -1.942
H -0.074 0.788 1.453
H -0.587 1.132 -0.205
H -2.876 -0.137 0.183
H -2.968 -1.800 0.788
H -2.409 -0.507 1.861

15
product, 38 kJ/mol relative to the reactant
C 1.367 0.803 0.545
O 2.012 1.778 0.247
N 1.557 -0.442 -2.021
C -0.141 0.779 0.500
S -0.799 -0.859 0.114
C -2.305 -0.791 1.101
H 1.843 -0.112 0.929
H 1.895 0.470 -2.301
H 2.275 -1.110 -2.268
H 0.748 -0.652 -2.591
H -0.478 1.034 1.509
H -0.494 1.544 -0.188
H -2.955 0.017 0.772
H -2.820 -1.737 0.955
H -2.075 -0.674 2.159

Bond lengths, start to saddle to product (Å; atoms in order): C1–N3 1.45, 1.55, 2.86; O2–H8 0.96, 1.41, 2.87; N3–H8 2.30, 1.18, 1.01